Computed reactions and their energies (electronic energies, gas phase; reactants and products apart; closed-shell steps only)

reactant: CC(C)=NC1CCC1
product: C=C(C)/N=C/CCC
reaction energy: -5.5 ± 0.6 kcal/mol


reactant: CC[C@]1(Cl)S[C@]1(C)Cl
product: C/C=C(\Cl)C(C)(S)Cl
reaction energy: 4.1 ± 0.6 kcal/mol

reactant: CC[C@]1(Cl)S[C@]1(C)Cl
product: C=C(Cl)C(S)(Cl)CC
reaction energy: 6.0 ± 0.6 kcal/mol


reactant: CC/C(=C/N)C(=O)SC
product: C=C.CSC(O)=C=CN
reaction energy: 70.8 ± 0.6 kcal/mol

reactant: CC/C(=C/N)C(=O)SC
product: C=S.CC/C(C=O)=C/N
reaction energy: 38.6 ± 0.6 kcal/mol


reactant: C=C(O)C=C=O.NC1CSCO1
product: C=C(O)/C=C(/[O-])[NH2+]C1CSCO1
reaction energy: -0.6 ± 0.8 kcal/mol

reactant: C=C(O)C=C=O.NC1CSCO1
product: C=C1CC(=O)O1.NC1CSCO1
reaction energy: -8.4 ± 0.8 kcal/mol

reactant: C=C(O)C=C=O.NC1CSCO1
product: N[C@]1(C[C@H](O)C=C=O)CSCO1
reaction energy: -18.0 ± 0.8 kcal/mol


reactant: CC/N=C1\SCSCN1SN
product: CC/[NH+]=C1\SCSCN1S[NH-]
reaction energy: 21.6 ± 0.8 kcal/mol

reactant: CC/N=C1\SCSCN1SN
product: CC/N=C/N(CSC=S)SN
reaction energy: 8.1 ± 0.8 kcal/mol


reactant: C=NC(C)C[SiH3]
product: C=CC.C=N[SiH3]
reaction energy: 13.6 ± 0.4 kcal/mol

reactant: C=NC(C)C[SiH3]
product: CC1C[SiH2]N1C
reaction energy: -16.4 ± 0.4 kcal/mol

reactant: C=NC(C)C[SiH3]
product: C/C=N/C.C=[SiH2]
reaction energy: 39.6 ± 0.4 kcal/mol

reactant: C=NC(C)C[SiH3]
product: C=[NH+][C-](C)C[SiH3]
reaction energy: 28.8 ± 0.4 kcal/mol

reactant: C=NC(C)C[SiH3]
product: CC1C[SiH2]CN1
reaction energy: -17.0 ± 0.4 kcal/mol